Loss of hydrogen sulfide, calculated (electronic energies, gas phase; products apart; closed-shell steps only; from a machine-learned potential)

(barrier, reaction energy; kcal/mol)
CC(Cl)/C(=C/O)CS>>C=C(C=O)C(C)Cl.S  36.2 ± 0.6  12.2 ± 0.6
CC[C@@](Cl)(CF)[C@](N)(F)S>>CCC(Cl)(CF)C(=N)F.S  50.2 ± 0.7  12.7 ± 0.7
C=CC(C)(O)C(=N)S>>C=CC(C)(O)C#N.S  54.1 ± 0.6  7.6 ± 0.6
BC[Si](N)(S)COC>>B/C=[Si](\N)COC.S  57.6 ± 0.6  52.5 ± 0.6
FC1(CNS)CCC1>>N=CC1(F)CCC1.S  71.0 ± 2.1  7.3 ± 0.6
CC(CCS)N(C)C>>C=CC(C)N(C)C.S  73.0 ± 0.6  20.2 ± 0.6